Lowest calculated barriers found (gas phase, no zero-point energy; machine-learned potential)

CC1(C=S)C=CNO1
→ C[C@@]12ON=C[C@@H]1[C@@H]2S: ΔE = -8.7 ± 0.6 kcal/mol; activation energy 22.4 ± 0.6 kcal/mol
→ CC(=O)C(C=N)C=S: ΔE = -39.5 ± 0.6 kcal/mol; activation energy 39.7 ± 2.1 kcal/mol


BC1(C=N)CO1
→ BN/C=C1/CO1: ΔE = -22.5 ± 0.4 kcal/mol; activation energy 22.3 ± 0.4 kcal/mol
→ B1NCC12CO2: ΔE = -27.8 ± 0.4 kcal/mol; activation energy 46.8 ± 0.4 kcal/mol
→ BC(C=N)C=O: ΔE = -20.7 ± 0.4 kcal/mol; activation energy 48.5 ± 2.0 kcal/mol